Calculated reactions, lowest barriers found (gas phase, electronic energies; products apart; from a machine-learned potential)

# C=C=C1CC1CCF
→ CC#CC/C=C/CF: barrier 1.87 ± 0.03 eV, ΔE -0.74 ± 0.02 eV
→ C=C=CC/C=C\CF: barrier 2.76 ± 0.09 eV, ΔE -0.51 ± 0.02 eV
→ C=C=C1CC1C=C.F: barrier 2.77 ± 0.02 eV, ΔE 0.56 ± 0.02 eV  (loss of hydrogen fluoride)